Calculated relative energies of isomers, kJ/mol (electronic energies, gas phase; best shapes found; machine-learned potential, ±3 kJ/mol)

C=CCC/C(Cl)=C\C < C=CCC(C)C(=C)Cl < C/C=C(/Cl)CC1CC1
0, 2, 25

O=C[C@H]1C=C(F)[C@H](O)O1 < O=C/C(F)=C\C(O)C=O < O/C=C1\C=C(F)C(O)O1 < O=C[C@H]1C[C@]2(F)O[C@@H]2O1 < OC1=C(F)[C@@H]2[C@H](O)[C@@H]2O1
0, 9, 17, 32, 100

CC(=O)Nc1ccc(C)cc1 < CC(=O)N=C1C=CC(C)C=C1 < CC(=O)/N=C1\C=CC(C)=CC1 < CC1=C[C@H]2O[C@H](C)N=C2C=C1
0, 133, 136, 172

N[C@H]1CO[C@H]1Br < N/C=C/OCBr < [NH3+]/C=[C-]/OCBr
0, 9, 249